Calculated barriers for different R in [R]C(C)=S ([1,3] hydrogen shift) (gas phase, no zero-point energy; closed-shell steps only; lowest routes found; from a machine-learned potential)

R = amino: CC(N)=S → C=C(N)S

R,barrier / kcal/mol,reaction energy / kcal/mol
methylsulfonyl,48.0 ± 0.5,1.6 ± 0.5
dihydroxyboryl,56.3 ± 0.5,3.2 ± 0.4
4-methylphenyl,56.8 ± 0.7,5.5 ± 0.7
dimethylamino,56.8 ± 0.4,18.3 ± 0.4
4-fluorophenyl,57.0 ± 0.7,5.4 ± 0.7
fluoromethyl,57.7 ± 0.4,4.0 ± 0.4
trimethylsilyl,57.9 ± 0.5,1.0 ± 0.5
tert-butyl,57.9 ± 0.5,4.2 ± 0.5
dimethylphosphino,58.0 ± 0.5,4.8 ± 0.4
H,58.0 ± 0.2,2.7 ± 0.2
carbamoyl,58.1 ± 0.4,4.1 ± 0.4
isopropyl,58.4 ± 0.4,4.4 ± 0.4
silyl,58.6 ± 0.3,0.3 ± 0.3
cyanomethyl,58.6 ± 0.4,3.4 ± 0.4
isopropenyl,58.6 ± 0.5,5.4 ± 0.4
2-furyl,58.7 ± 0.6,6.6 ± 0.6
vinyl,58.9 ± 0.4,4.9 ± 0.3
oxiranyl,59.0 ± 0.4,4.9 ± 0.4
methoxymethyl,59.0 ± 0.4,2.4 ± 0.4
cyclobutyl,59.0 ± 0.5,2.5 ± 0.5
amino,59.1 ± 0.3,16.8 ± 0.3
propynyl,59.3 ± 0.4,4.7 ± 0.4
methyl,59.4 ± 0.3,4.4 ± 0.3
ethyl,59.7 ± 0.4,4.8 ± 0.4
ethynyl,59.7 ± 0.4,3.9 ± 0.4
mercapto,59.8 ± 0.3,9.9 ± 0.3
chloromethyl,59.9 ± 0.4,3.1 ± 0.3
allyl,60.2 ± 0.4,4.3 ± 0.4
propargyl,60.2 ± 0.4,3.5 ± 0.4
2-oxopropyl,60.5 ± 0.5,4.1 ± 0.5
cyano,61.0 ± 0.4,2.0 ± 0.4
acetoxy,61.2 ± 0.5,8.9 ± 0.5
trifluoromethyl,62.1 ± 0.5,1.4 ± 0.5
chloro,62.1 ± 0.3,8.6 ± 0.3
hydroxymethyl,62.3 ± 0.4,6.2 ± 0.3
bromo,62.3 ± 0.3,8.5 ± 0.3
carboxy,62.5 ± 0.4,0.9 ± 0.4
formyl,62.5 ± 0.4,-0.3 ± 0.3
2-hydroxyethyl,62.5 ± 0.5,5.4 ± 0.4
difluoromethyl,62.9 ± 0.4,3.0 ± 0.4
methoxy,62.9 ± 0.3,17.9 ± 0.4
trifluoromethoxy,63.2 ± 0.6,11.7 ± 0.6
fluoro,64.0 ± 0.3,12.5 ± 0.3
hydroxy,65.7 ± 0.3,17.3 ± 0.3